Calculated reactions, lowest barriers found (gas phase, electronic energies; relative to the pair in contact; products in contact; ±0.6 kcal/mol)

C=[N+]([O-])[O-].CCC#N

| product | barrier (kcal/mol) | reaction energy (kcal/mol) | kind |
|---|---|---|---|
| CCC(=N)O.[C-]#[N+][O-] | 43.3 | -31.5 |  |
| C=[N+]([O-])OCC.[C-]#N | 47.9 | 22.6 | substitution at carbon |
| CC[N+](=O)[O-].[CH2-]C#N | 78.7 | 11.4 | substitution at carbon |

C=[N+]([O-])[O-].O=C=NCc1cccs1

| product | barrier (kcal/mol) | reaction energy (kcal/mol) | kind |
|---|---|---|---|
| O=C=NCC1(CN([O-])[O-])C=CC=[S+]1 | 23.4 | 20.7 | addition |
| C=[N+]([O-])OCc1cccs1.N#C[O-] | 32.4 | 2.4 | substitution at carbon |